Calculated relative energies of isomers, kcal/mol (gas phase, no zero-point energy; best shapes found; ±0.6 kcal/mol)

C[C@@]1(C(=O)Br)C[SiH2][C@@H]1N  0.0
CC1=C[SiH2]COC1(N)Br  0.3
CC1=C(Br)OC[SiH2]C1N  15.0
CC1=C(Br)OC[SiH-]C1[NH3+]  54.6

---

N#CP1CC=C1Cl  0.0
C=C/C(Cl)=P/C#N  1.3
N#CP1C/C1=C/Cl  11.3
N#CP(Cl)C1=CC1  19.8

---

CC[C@@H]1C[Si](N)(N)[C@@H]1C  0.0
C/C=C(/CC)C[SiH](N)N  4.1
C=C(CC)C(C)[SiH](N)N  5.8
CC([SiH](N)N)C1(C)CC1  13.1

---

C[C@@H]1C[C@@H](O)N/C1=C(\O)Br  0.0
C[C@H](CC=O)C(=N)[C@H](O)Br  0.2
CC(CC=O)/C(N)=C(/O)Br  8.5

---

C/C=C(Br)/C(F)=N/N  0.0
C/C=C(Br)\C(F)=N\N  3.0
N/N=C(\F)C1(Br)CC1  9.7
CC/C(Br)=C(\F)N=N  14.0
CCC1(Br)NN=C1F  14.8

---

CCC(C)/C(S)=C\OC  0.0
CCC(C)C(=S)COC  1.0
CC/C(C)=C(\S)COC  2.1